Lowest calculated barriers found (gas phase, no zero-point energy; reactants and products apart; closed-shell steps only; machine-learned potential)

# B/C=C(/N)[SiH3].CC1=C(S)SC1

| product | reaction energy (kcal/mol) | barrier (kcal/mol) | kind |
|---|---|---|---|
| C[C@]1([BH2-][C@@H]([SiH3])C=[NH2+])CSC1=S | -27.4 ± 0.8 | 16.3 ± 0.8 |  |
| B[C@H](C(=N)[SiH3])[C@@]1(S)SC[C@@H]1C | -8.1 ± 0.8 | 35.6 ± 0.8 | addition |
| BC[C@](N)([SiH3])[C@]1(S)SCC1=C | -8.9 ± 0.8 | 40.0 ± 0.9 | addition |

* * *

# O/C(Cl)=C1/C=C=COCC1

| product | reaction energy (kcal/mol) | barrier (kcal/mol) | kind |
|---|---|---|---|
| Cl.O=C=C1C=C=COCC1 | 12.3 ± 0.7 | 49.0 ± 0.7 | loss of hydrogen chloride |
| C#CC/C(CC=O)=C(/O)Cl | -10.9 ± 0.7 | 50.9 ± 0.7 |  |
| O/C(Cl)=C1/C=C[CH-][O+]=CC1 | 4.2 ± 2.1 | 67.0 ± 0.7 | hydrogen shift |

* * *

# COCC1(O)CC=NC1

| product | reaction energy (kcal/mol) | barrier (kcal/mol) | kind |
|---|---|---|---|
| C=CNCC(=O)COC | 13.6 ± 0.6 | 69.7 ± 0.6 |  |
| C=NCCC(=O)COC | 12.6 ± 0.6 | 79.3 ± 0.7 |  |
| COC[C@]12CN[C@H](C1)O2 | 26.3 ± 0.6 | 82.9 ± 0.6 |  |
| C/N=C\CC(=O)COC | 13.1 ± 0.6 | 84.7 ± 0.6 |  |
| C/C=N\CC(=O)COC | 11.7 ± 0.6 | 89.5 ± 0.6 |  |
| COC.O=C1CC=NC1 | 15.9 ± 0.6 | 92.1 ± 0.6 |  |
| O[C@]12CN[C@H](COC1)C2 | -8.1 ± 0.6 | 97.6 ± 2.1 |  |

* * *

# CN1C(=O)N1C.Cn1oc(=S)c(=O)n1O

| product | reaction energy (kcal/mol) | barrier (kcal/mol) | kind |
|---|---|---|---|
| CN1C(=O)N1C.Cn1oc(=S)c(O)[n+]1[O-] | -0.7 ± 1.1 | 19.7 ± 1.1 | hydrogen shift, carried by another molecule |

* * *

# C[C@@]12CCN[C@@H](C1)C2

| product | reaction energy (kcal/mol) | barrier (kcal/mol) | kind |
|---|---|---|---|
| C=CNCCC(=C)C | 7.3 ± 0.6 | 64.9 ± 2.1 |  |
| C[C@@]12[CH-]C[NH2+][C@@H](C1)C2 | 74.9 ± 0.6 | 83.7 ± 0.6 | hydrogen shift |
| CC1(C)CC=NCC1 | -16.6 ± 0.6 | 88.1 ± 0.6 |  |
| C=NC1CC(C)(C)C1 | 8.5 ± 0.6 | 112.8 ± 0.6 |  |

* * *

# C=C=CSC.CCO/C=N/C

| product | reaction energy (kcal/mol) | barrier (kcal/mol) | kind |
|---|---|---|---|
| CCOC(CC#CSC)NC | -10.6 ± 0.8 | 33.5 ± 0.8 | addition |
| C=C[C@H](SC)[C@@H](N=C)OCC | -22.6 ± 0.8 | 41.0 ± 0.8 | addition |

* * *

# S=C1C2=CCC1CO2

| product | reaction energy (kcal/mol) | barrier (kcal/mol) | kind |
|---|---|---|---|
| C=CC1=[O+]CC=C1[S-] | -51.6 ± 2.1 | 27.0 ± 2.1 | ring opening |
| C1OC2=C3S[C@H]2C[C@H]13 | 3.8 ± 0.6 | 35.2 ± 2.1 | ring closure (ring of 4) |
| SC1=C2C=CC1CO2 | 9.4 ± 2.1 | 50.8 ± 2.1 | [1,5] hydrogen shift |
| [S-]C1=C2CCC1C=[O+]2 | 2.6 ± 2.1 | 51.4 ± 2.1 | hydrogen shift |
| [S-][C@H]1C2=[O+]C[C@@H]1C=C2 | 2.8 ± 2.1 | 54.1 ± 0.7 | hydrogen shift |

* * *

# FOCS.NC(O)(O)PO

| product | reaction energy (kcal/mol) | barrier (kcal/mol) | kind |
|---|---|---|---|
| C1OS1.F.NC(O)(O)PO | -42.2 ± 0.7 | 28.8 ± 0.7 | loss of hydrogen fluoride |